Calculated reactions and barriers (gas phase, electronic energies; ±0.6 kcal/mol)

c1c[c:3]([CH2:2][BH2:1])ccn1>>c1c[c:3]([BH:1][CH3:2])ccn1
broken B1–H4, C2–C3; formed B1–C3, C2–H4
Ea = 52.3 kcal/mol, reaction energy -13.4 kcal/mol

c1c[n:3]cc[c:2]1C[BH2:1]>>C1=C[NH:3]C=C[C:2]12C[BH:1]2
broken B1–H4; formed B1–C2, N3–H4
Ea = 84.0 kcal/mol, reaction energy 43.4 kcal/mol

c1n[cH:4][cH:5]c([CH2:2][BH2:1])[cH:3]1>>C1=N[C@@H:4]2[BH:1][C@@H:5]2C(=[CH2:2])[CH2:3]1
broken B1–C2, B1–H6; formed B1–C4, B1–C5, C3–H6
Ea = 93.8 kcal/mol, reaction energy 48.5 kcal/mol

BCc1[cH:1]cnc[cH:2]1>>BCC1=[C:1]=CN=C[CH2:2]1
broken C1–H3; formed C2–H3
Ea = 112.4 kcal/mol, reaction energy 75.3 kcal/mol